Computed reactions, easiest found (gas phase, no zero-point energy; reactants and products apart; machine-learned potential, ±2 kJ/mol)

FCCN=C=S.NN

| product | reaction energy (kJ/mol) | barrier (kJ/mol) | kind |
|---|---|---|---|
| NN/C(S)=N\CCF | -19 | 128 | addition |
| F.NNCCN=C=S | -37 | 241 |  |


O[C@@H]1CCO[C@H](Cl)C1

| product | reaction energy (kJ/mol) | barrier (kJ/mol) | kind |
|---|---|---|---|
| Cl.OC1C=COCC1 | +76 | 143 | loss of hydrogen chloride |
| ClC1C=CCCO1.O | +58 | 311 | loss of water |
| ClC1CC=CCO1.O | +60 | 319 | loss of water |
| C=C[C@@H](O)C[C@H](O)Cl | +52 | 350 |  |
| OCCC(O)/C=C/Cl | +75 | 363 |  |
| CC(Cl)OCCC=O | +39 | 394 |  |
| CCOC(Cl)CC=O | +43 | 395 |  |
| O[C@@H]1CCCO[C@@H]1Cl | -4 | 480 |  |


C/N=C(\Cl)OCl.N=C1CC2CN12

| product | reaction energy (kJ/mol) | barrier (kJ/mol) | kind |
|---|---|---|---|
| C=N[C@@](Cl)(OCl)[C@@]1(N)C[C@H]2CN21 | -24 | 186 | addition |


C=C(CC)N(C)OCO

| product | reaction energy (kJ/mol) | barrier (kJ/mol) | kind |
|---|---|---|---|
| CC/C(C)=N/C.O=CO | -191 | 137 | loss of formic acid |
| C=C(CC)N(C)O.C=O | +77 | 212 | loss of formaldehyde |
| C=O.CC/C(CO)=N/C | -55 | 240 | loss of formaldehyde |
| C=NC(=C)CC.OCO | -76 | 248 |  |